Calculated relative energies of isomers, kJ/mol (electronic energies, gas phase; best shapes found; from a machine-learned potential)

isomer,energy
C/C=C\C1=C(C)CC1,0
C=CCCC#CCC,50 ± 1
CC=C=C1CCC1C,62 ± 1

isomer,energy
CCC(C#N)=C(C)C,0
C=C(C)C(=C=N)CC,114 ± 2
C=C(C)C1(CC)C=N1,192 ± 2

isomer,energy
C[C@@]1(F)O[C@@H]2OC[C@H]1[C@H]2N,0
C[C@]1(F)CCO[C@H](C=N)O1,22 ± 3
C=C(F)[C@H]1CO[C@@H](O)[C@@H]1N,56 ± 3
C[C@]1(F)C=CO[C@H]([CH-][NH3+])O1,252 ± 3

isomer,energy
C[C@@H]1N(C)[C@@]12C[C@]2(C)O,0
CC1=C(C(C)N(C)O)C1,137 ± 3
CC1=C(C(C)[NH+](C)[O-])C1,205 ± 3